Lowest calculated barriers found (gas phase, no zero-point energy; reactants and products apart; ±0.5 kcal/mol)

Reactant: C#[N+][O-].CC#C/C=C/C=O
Product: Cc1oncc1/C=C/C=O
Barrier: 16 kcal/mol
Reaction energy: -80 kcal/mol

Reactant: C=CCCN.CCO
Product: CCOC(C)CCN
Barrier: 52 kcal/mol
Reaction energy: -18 kcal/mol

Reactant: C=CCCN.CCO
Product: CCOCCCCN
Barrier: 57 kcal/mol
Reaction energy: -15 kcal/mol

Reactant: C/C=C1\SCCN1OC
Product: C=O.CCC1=NCCS1
Barrier: 22 kcal/mol
Reaction energy: -31 kcal/mol

Reactant: C/C=C1\SCCN1OC
Product: C=CN(OC)C(=S)CC
Barrier: 81 kcal/mol
Reaction energy: 6 kcal/mol

Reactant: C#N.NC[N+](=O)[O-]
Product: C=N.O=NO.[C-]#[NH+]
Barrier: 28 kcal/mol
Reaction energy: 36 kcal/mol

Reactant: C/C=C/C=O.CCO
Product: C/C=C/C(O)OCC
Barrier: 35 kcal/mol
Reaction energy: -10 kcal/mol

Reactant: C/C=C/C=O.CCO
Product: CC(/C=C\O)CCO
Barrier: 54 kcal/mol
Reaction energy: -9 kcal/mol

Reactant: C/C=C/C=O.CCO
Product: CCOC(C=O)CC
Barrier: 59 kcal/mol
Reaction energy: -12 kcal/mol

Reactant: C/C=C/C=O.CCO
Product: CC[C@H](C=O)[C@@H](C)O
Barrier: 69 kcal/mol
Reaction energy: -22 kcal/mol

Reactant: C/C=C/C=O.CCO
Product: CC(CC=O)CCO
Barrier: 83 kcal/mol
Reaction energy: -18 kcal/mol

Reactant: C=COC.CC(=O)/C=C/C=O
Product: CO[C@H]1C[C@@H](C(C)=O)C=CO1
Barrier: 18 kcal/mol
Reaction energy: -30 kcal/mol